Reactions found by calculation (gas phase, no zero-point energy; products apart; closed-shell steps only; from a machine-learned potential)

reactant: CO[C@H]1CO[C@H:1]([O:2][N:3]=O)C1
product: COC1CO[C:1](=[O:2])C1.O=[NH:3]
bonds: broken C1-H4, O2-N3; formed N3-H4
reaction energy: -15 ± 3 kJ/mol
barrier: 152 ± 3 kJ/mol

reactant: CO[C@H]1CO[C@H:1]([O:3]N=[O:4])[CH2:2]1
product: COC1CO[CH:1]=[CH:2]1.N(=[O:3])[OH:4]
bonds: broken C1-O3, C2-H5; formed O4-H5
reaction energy: 85 ± 3 kJ/mol
barrier: 183 ± 3 kJ/mol

reactant: CO[C@H:1]1CO[C@H]([O:2][N:3]=O)C1
product: CO[C@@:1]1([N:3]=O)CO[C@H]([OH:2])C1
bonds: broken C1-H4, O2-N3; formed C1-N3, O2-H4
reaction energy: -31 ± 3 kJ/mol
barrier: 262 ± 9 kJ/mol

reactant: CO[C@@H]1C[C@@H:2]([O:4]N=[O:5])[O:1][CH2:3]1
product: COC(C[CH:2]=[O:1])[CH2:3][O:5]N=[O:4]
bonds: broken O1-C3, C2-O4; formed C3-O5
reaction energy: 26 ± 3 kJ/mol
barrier: 318 ± 3 kJ/mol

reactant: CO[C@H]1C[O:1][C@H:2](ON=O)[CH2:3]1
product: COC(C[OH:1])/[CH:3]=[CH:2]\ON=O
bonds: broken O1-C2, C3-H4; formed O1-H4
reaction energy: 69 ± 3 kJ/mol
barrier: 366 ± 3 kJ/mol


reactant: NCC[CH2:1][CH2:2][Br:3]
product: NCC[CH:1]=[CH2:2].[BrH:3]
bonds: broken C1-H4, C2-Br3; formed Br3-H4
reaction energy: 87 ± 2 kJ/mol
barrier: 243 ± 2 kJ/mol

reactant: NCC[CH2:1][CH2:2][Br:3]
product: NCC[CH:1]([CH3:2])[Br:3]
bonds: broken C1-H4, C2-Br3; formed C1-Br3, C2-H4
reaction energy: -11 ± 2 kJ/mol
barrier: 265 ± 2 kJ/mol

reactant: BrCC[CH2:3][CH2:2][NH2:1]
product: BrCC[CH:3]=[CH2:2].[NH3:1]
bonds: broken N1-C2, C3-H4; formed N1-H4
reaction energy: 61 ± 2 kJ/mol
barrier: 297 ± 2 kJ/mol

reactant: NC[CH2:1][CH2:2][CH2:3]Br
product: Br[CH3:3].NC[CH:1]=[CH2:2]
bonds: broken C1-H4, C2-C3; formed C3-H4
reaction energy: 106 ± 2 kJ/mol
barrier: 465 ± 2 kJ/mol


reactant: C[C@@]1(N)CN[O:1][C@@:2]1(C)[NH2:3]
product: CC(N)(CN[OH:1])[C:2](C)=[NH:3]
bonds: broken O1-C2, N3-H4; formed O1-H4
reaction energy: 41 ± 3 kJ/mol
barrier: 232 ± 3 kJ/mol

reactant: C[C@@:1]1(N)[CH2:2][NH:3][O:4][C@@:5]1(C)N
product: C/[C:1](N)=[C:5](/C)N.[CH2:2]=[N:3][OH:4]
bonds: broken C1-C2, N3-H6, O4-C5; formed O4-H6
reaction energy: 109 ± 3 kJ/mol
barrier: 374 ± 9 kJ/mol